Calculated barriers for different R in [R]CC(=O)Br ([1,3] hydrogen shift) (electronic energies, gas phase; closed-shell steps only; lowest routes found; from a machine-learned potential)

R = 4-methylphenyl: Cc1ccc(CC(=O)Br)cc1 → Cc1ccc(/C=C(/O)Br)cc1

R,barrier / kJ/mol,reaction energy / kJ/mol
mercapto,308 ± 2,78 ± 1
fluoro,327 ± 1,90 ± 2
2-thienyl,304 ± 3,67 ± 3
bromo,313 ± 2,83 ± 1
benzyl,324 ± 3,85 ± 3
cyanomethyl,321 ± 2,83 ± 2
cyclopropyl,320 ± 2,86 ± 2
H,326 ± 1,89 ± 1
trifluoromethoxy,312 ± 3,80 ± 3
amino,325 ± 1,75 ± 1
hydroxy,327 ± 1,73 ± 2
chloro,313 ± 1,80 ± 1
propynyl,301 ± 2,62 ± 2
chloromethyl,315 ± 2,80 ± 2
4-methylphenyl,308 ± 3,78 ± 3
acetoxy,327 ± 2,91 ± 2
cyclobutyl,327 ± 2,83 ± 2
ethyl,325 ± 2,85 ± 2
fluoromethyl,317 ± 2,81 ± 2
trifluoromethyl,309 ± 2,82 ± 2
tert-butyl,325 ± 2,97 ± 2
4-fluorophenyl,307 ± 3,76 ± 3
methyl,325 ± 1,85 ± 1
difluoromethyl,316 ± 2,79 ± 2
hydroxymethyl,326 ± 2,89 ± 2
4-(trifluoromethyl)phenyl,304 ± 4,74 ± 4
4-methoxyphenyl,309 ± 4,78 ± 4
methylthio,308 ± 2,81 ± 2
2-furyl,304 ± 3,68 ± 3
carboxymethyl,323 ± 2,88 ± 2
dimethylamino,322 ± 2,97 ± 2
cyano,290 ± 2,54 ± 2
ethynyl,298 ± 2,60 ± 2
vinyl,306 ± 2,61 ± 2
methoxy,325 ± 2,86 ± 2